Calculated reactions, lowest barriers found (electronic energies, gas phase; products apart; from a machine-learned potential)

reaction, barrier, reaction energy (kcal/mol)
CCC/C(C=S)=N/C(F)S >> CCCC(=C/SS)/N=C\F  23.7 ± 0.7  -12.4 ± 0.7
CCC/C(C=S)=N/C(F)S >> CCCC(=C/S)/N=C(/F)S  24.6 ± 0.7  -11.5 ± 0.7
CCC/C(C=S)=N/C(F)S >> CCC/C(C=S)=N/C=S.F  33.7 ± 0.7  5.3 ± 0.7
CCC/C(C=S)=N/C(F)S >> CCCC(=C/SF)/N=C/S  35.3 ± 0.7  4.4 ± 0.7
CCC/C(C=S)=N/C(F)S >> CCCC(=C\SS)/N=C/F  38.2 ± 0.7  -12.6 ± 0.7
CCC/C(C=S)=N/C(F)S >> CCCC(=C=S)/N=C/F.S  47.1 ± 0.8  16.6 ± 0.7
CCC/C(C=S)=N/C(F)S >> CCCC(=C=S)/N=C/S.F  49.5 ± 2.1  10.0 ± 0.7